Isomers by computed energy, kcal/mol (gas phase, no zero-point energy; best shapes found; from a machine-learned potential, ±0.6 kcal/mol)

CC1CCC=C(N)C1=O < CC1CCCC(=N)C1=O < CC1CC=CC(N)=C1O < C[C@@H]1CC[C@H]2C(=N)[C@@]12O
0.0, 5.1, 13.5, 41.9